Isomers, calculated energies in kcal/mol (electronic energies, gas phase; best shapes found; machine-learned potential, ±0.6 kcal/mol)

S=C1OCC2CPN12  0.0
O=CC1CPN1C=S  5.3
C1OC2=NC1CPS2  16.2
S[C@@]12OC[C@H]3CP1N32  21.3

---

C=C1NCO1  0.0
C=[NH+]C(=C)[O-]  3.0
CC1=[NH+][CH-]O1  29.8

---

C=CC(C)(C)C(=O)F  0.0
C=C/C(C)=C(/F)OC  31.3
COC1(F)CC=C1C  34.0

---

C/C(=C\C=N/N)CC=N  0.0
C=C(CC=N)C/C=N\N  3.1
C[C@@]1(CC=N)C[C@H]1N=N  13.2

---

C=C(C)P(C)C(=N)NC  0.0
C=C(C)P(C)/C(N)=N\C  2.8
C=C1CNC(NC)P1C  8.8
C=C1CC(N)(NC)P1C  16.6
CN[C@@]12C[C@@](C)(N1)P2C  37.6

---

[SiH3][C@@H]1CC2=CCC[C@H]2C1  0.0
C[C@H]1C[C@H]2CC1=CC[SiH2]2  6.9
C=C=C1C[C@@H]([SiH3])C[C@@H]1C  22.8
C=CC(=C)C(C)/C=C/[SiH3]  24.9
C=C/C(=C\C)CC(=C)[SiH3]  25.8
C=CC(=C)C(C)CC=[SiH2]  45.3